[R]CN=C=S ([1,3] shift of a group): calculated barriers for 10 substituents R (gas phase, no zero-point energy; closed-shell steps only; lowest routes found; from a machine-learned potential)

R = amino: NCN=C=S → N#CSCN

barrier, reaction energy (kcal/mol)
- methyl  69.2 ± 2.0  3.6 ± 0.3
- methylsulfinyl  70.0 ± 2.1  4.3 ± 0.5
- fluoro  73.7 ± 0.3  6.9 ± 0.4
- isopropyl  68.9 ± 0.5  4.2 ± 0.5
- tert-butyl  70.7 ± 0.6  4.9 ± 0.6
- chloro  63.7 ± 0.3  5.4 ± 0.4
- amino  34.1 ± 0.4  3.6 ± 0.3
- methylthio  48.8 ± 0.4  4.2 ± 0.4
- chloromethyl  69.9 ± 2.0  3.3 ± 0.4
- trifluoromethoxy  59.7 ± 0.6  7.5 ± 0.6